Calculated relative energies of isomers, kcal/mol (gas phase, electronic energies; best shapes found; ±0.5 kcal/mol)

isomer,energy
C=C1CC=C1[SiH2]C,0
C=C=C(C=C)[SiH2]C,1
C#C/C(=C\C)[SiH2]C,1
C#C/C(=C/C)[SiH2]C,4
C=CC(C=C)=[SiH]C,9
C=C1/C(=C/C)[SiH]1C,12